Calculated reactions (gas phase, no zero-point energy; from a machine-learned potential)

product, barrier (kcal/mol)

From CCC(=O)CCC(=O)C(=O)OC
CCC1=CCC(=O)C(O)(OC)O1	45.1 ± 0.5
CC/C(O)=C/CC(=O)C(=O)OC	73.8 ± 0.5  ([1,3] hydrogen shift)
CCC(=O)CC=C=O.COC=O	89.1 ± 0.5

From C#CC(=O)CCC(=O)C#N
C=C=C=O.C=CC(=O)C#N	49.5 ± 0.7
C=C1C(=O)C1CC(=O)C#N	79.9 ± 2.1

From O=CCCC(=O)c1ccccc1
OC1(c2ccccc2)CC=CO1	44.0 ± 0.5
OC1CC=C(c2ccccc2)O1	45.3 ± 0.5
O=C1CC=COC12C=CC=CC2	65.9 ± 0.6
O=CC/C=C(\O)c1ccccc1	70.9 ± 0.5  ([1,3] hydrogen shift)
O=C1CC/C(=C2\C=CC=CC2)O1	81.2 ± 0.6
C=CC=O.O=C=C1C=CC=CC1	81.5 ± 0.5
O=C=CCC=O.c1ccccc1	96.0 ± 0.5